[R]CSSCC#N: calculated barriers against R (gas phase, no zero-point energy; products apart; closed-shell steps only; lowest routes found)

R = 2-hydroxyethyl: N#CCSSCCCO → N#CCS.OCCC=S

R,barrier / kcal/mol,reaction energy / kcal/mol
dimethylphosphino,70.2 ± 0.6,28.6 ± 0.6
4-methylphenyl,72.0 ± 0.9,26.2 ± 0.9
mercapto,72.5 ± 0.5,23.1 ± 0.5
H,74.7 ± 0.4,34.1 ± 0.4
2-hydroxyethyl,74.9 ± 0.6,28.6 ± 0.6